Isomers by computed energy, kJ/mol (gas phase, no zero-point energy; best shapes found; from a machine-learned potential, ±3 kJ/mol)

C=NC(N)CC(O)(O)Br  0
CN(O)C(N)CC(=O)Br  114
CN1O[C@@](O)(Br)C[C@@H]1N  117
CNOC(O)(Br)CC=N  158